Isomers by computed energy, kcal/mol (gas phase, no zero-point energy; best shapes found; from a machine-learned potential)

isomer,energy
[O-]CCCO,0.0
CCOC[O-],7.7 ± 0.3
CCCO[O-],63.3 ± 0.2

isomer,energy
COC(=O)C(O)F,0.0
COC(F)C(=O)O,4.9 ± 0.5
OC1(O)COC1F,23.6 ± 0.5
COC(F)=C(O)O,34.7 ± 0.5

isomer,energy
CC(=O)C(CN)OCN,0.0
C/C(O)=C(/CN)OCN,7.6 ± 0.6
C[C@@]1(O)NC[C@H]1OCN,12.5 ± 0.6
C=C(O)C(CN)OCN,12.9 ± 0.6

isomer,energy
CS(=O)(=O)OC/C=C\C=O,0.0
CS(=O)(=O)C(C=O)/C=C\O,1.7 ± 0.7
CS(=O)(=O)C1C=CCOO1,59.6 ± 0.7

isomer,energy
C/N=C(/Cl)P(C)C,0.0
C/C(=N/Cl)P(C)C,12.8 ± 0.5
C=C(NCl)P(C)C,23.0 ± 0.5
CP1CC1(C)NCl,24.9 ± 0.5

isomer,energy
CC(=N)SC1=NCOC1,0.0
CC(=S)NC/N=C/C=O,1.1 ± 0.6
C=N[C@@H]1SC(=C)N[C@H]1O,7.6 ± 0.6
C=NC(C=O)SC(C)=N,11.0 ± 0.6
C=NC(C=O)SC(=C)N,18.9 ± 0.6
C=N/C=C/ONC(C)=S,52.9 ± 0.6